Computed reactions, easiest found (electronic energies, gas phase; products apart; ±0.016 eV)

**C[C@H]1OC[C@@](O)(C=O)O1**
- CC(O)OCC(=O)C=O: Ea = 2.08 eV   ΔE 0.44 eV
- CC1OCC(=O)O1.[C-]#[O+].[H][H]: Ea = 2.81 eV   ΔE 0.63 eV
- C=COCC(O)(O)C=O: Ea = 2.86 eV   ΔE 0.71 eV
- CC1OC=C(C=O)O1.O: Ea = 3.25 eV   ΔE 0.83 eV  (loss of water)
- C=COC(O)(C=O)CO: Ea = 3.30 eV   ΔE 0.92 eV
- CC(O)O/C=C(\O)C=O: Ea = 3.39 eV   ΔE 0.13 eV
- COC(C)OC(=O)C=O: Ea = 3.90 eV   ΔE 0.12 eV